Calculated barriers for different R in [R]CC(=O)OC(C)CO (electronic energies, gas phase; closed-shell steps only; lowest routes found; from a machine-learned potential)

R = bromo: CC(CO)OC(=O)CBr → C=CCO.O=C(O)CBr

barrier, eV
CC(=O)OC(C)CO → C=CCO.CC(=O)O: 2.14 ± 0.02
CC(CO)OC(=O)COC(F)(F)F → C=CCO.O=C(O)COC(F)(F)F: 2.14 ± 0.04
CC(CO)OC(=O)CC1CC1 → C=CCO.O=C(O)CC1CC1: 2.36 ± 0.02
CC(CO)OC(=O)CCC(=O)O → C=CCO.O=C(O)CCC(=O)O: 2.52 ± 0.02
CC(CO)OC(=O)CN → C=CCO.NCC(=O)O: 2.41 ± 0.03
CC(CO)OC(=O)CBr → C=CCO.O=C(O)CBr: 2.16 ± 0.03
CC(CO)OC(=O)Cc1ccccc1 → C=CCO.O=C(O)Cc1ccccc1: 2.23 ± 0.02